Computed reactions, easiest found (gas phase, electronic energies; reactants and products apart; closed-shell steps only)

reactant: BC1CS/C1=C/NO
product: B[C@H]1CS[C@H]1/C=N/O
barrier: 225 ± 3 kJ/mol
reaction energy: -35 ± 2 kJ/mol

reactant: BC1CS/C1=C/NO
product: B[C@H]1CS[C@H]1[C@H]1NO1
barrier: 309 ± 2 kJ/mol
reaction energy: 42 ± 2 kJ/mol

* * *

reactant: BrC1C=NC1.C=CCON
product: NOCCC[C@H]1N=C[C@@H]1Br
barrier: 132 ± 3 kJ/mol
reaction energy: -121 ± 3 kJ/mol

reactant: BrC1C=NC1.C=CCON
product: NO/C=C/CN1CC(Br)C1
barrier: 137 ± 3 kJ/mol
reaction energy: -77 ± 3 kJ/mol

reactant: BrC1C=NC1.C=CCON
product: C[C@H](CON)[C@@H]1N=C[C@H]1Br
barrier: 142 ± 3 kJ/mol
reaction energy: -131 ± 3 kJ/mol

reactant: BrC1C=NC1.C=CCON
product: C[C@H](CON)[C@@]1(Br)C=NC1
barrier: 317 ± 3 kJ/mol
reaction energy: -127 ± 3 kJ/mol

* * *

reactant: CC(S)(CN)C(C)(C)NN
product: C=C(CN)C(C)(C)NN.S
barrier: 256 ± 3 kJ/mol
reaction energy: 83 ± 3 kJ/mol

reactant: CC(S)(CN)C(C)(C)NN
product: CC(=S)CN.CC(C)NN
barrier: 299 ± 3 kJ/mol
reaction energy: 72 ± 3 kJ/mol

reactant: CC(S)(CN)C(C)(C)NN
product: C.CC(C)(NN)C(=S)CN
barrier: 355 ± 9 kJ/mol
reaction energy: 54 ± 3 kJ/mol

reactant: CC(S)(CN)C(C)(C)NN
product: C.C/C(=N/N)C(C)(S)CN
barrier: 427 ± 3 kJ/mol
reaction energy: 22 ± 3 kJ/mol

* * *

reactant: C[C@H]1C(N)=CN[C@H]1C
product: C[C@H]1C(=N)CN[C@H]1C
barrier: 305 ± 2 kJ/mol
reaction energy: -10 ± 2 kJ/mol

reactant: C[C@H]1C(N)=CN[C@H]1C
product: C.CC1C=C(N)C=N1
barrier: 324 ± 2 kJ/mol
reaction energy: 30 ± 2 kJ/mol

reactant: C[C@H]1C(N)=CN[C@H]1C
product: CCC(C)NC=C=N
barrier: 445 ± 2 kJ/mol
reaction energy: 113 ± 2 kJ/mol